Calculated start, saddle point and product (gas phase, no zero-point energy; ±3 kJ/mol)

C#CC(N)(OC)C(C)C → C=C=C(N)C(C)C.C=O (loss of formaldehyde)

Start (Å)
C -1.65 -0.01 -1.97
C -1.09 0.26 -0.94
C -0.40 0.56 0.33
N -1.39 1.00 1.28
O 0.58 1.59 0.17
C 1.04 1.91 -1.14
C 0.30 -0.69 0.90
C -0.67 -1.84 1.13
C 1.46 -1.15 0.02
H -2.16 -0.24 -2.88
H -0.91 1.28 2.13
H -1.85 1.82 0.92
H 1.44 1.04 -1.66
H 0.24 2.34 -1.74
H 1.83 2.64 -1.00
H 0.70 -0.36 1.86
H -1.07 -2.20 0.18
H -0.15 -2.67 1.61
H -1.50 -1.53 1.76
H 2.22 -0.37 -0.07
H 1.93 -2.03 0.46
H 1.11 -1.42 -0.97

Saddle point (Å), 167 kJ/mol above the start
C -0.75 0.76 -2.12
C -1.06 0.31 -0.99
C -0.62 0.34 0.33
N -1.38 1.02 1.27
O 0.90 1.52 0.11
C 1.24 1.99 -1.05
C 0.14 -0.85 0.89
C -0.84 -1.88 1.47
C 1.06 -1.49 -0.13
H -1.00 0.75 -3.16
H -0.86 1.20 2.11
H -1.79 1.87 0.90
H 2.16 1.59 -1.51
H 0.36 1.55 -1.90
H 1.10 3.07 -1.21
H 0.75 -0.44 1.70
H -1.47 -2.28 0.68
H -0.28 -2.71 1.91
H -1.48 -1.44 2.23
H 1.75 -0.76 -0.55
H 1.63 -2.29 0.34
H 0.48 -1.93 -0.95

Product (Å), +12 kJ/mol from the start
C -0.87 0.79 -2.43
C -0.73 0.57 -1.15
C -0.65 0.29 0.14
N -1.32 1.05 1.12
O 1.75 2.01 1.35
C 1.67 2.20 0.16
C 0.09 -0.90 0.68
C -0.89 -1.93 1.24
C 1.01 -1.54 -0.35
H -1.71 0.39 -2.98
H -0.68 1.32 1.86
H -1.76 1.88 0.74
H 2.30 1.66 -0.56
H -0.16 1.39 -2.99
H 0.96 2.94 -0.26
H 0.71 -0.53 1.51
H -1.48 -2.36 0.43
H -0.36 -2.73 1.74
H -1.58 -1.47 1.95
H 1.75 -0.83 -0.73
H 1.54 -2.38 0.10
H 0.44 -1.91 -1.20

Changing bonds at start, saddle and product (Å; atoms numbered as listed): C3-O5 1.44, 1.95, 3.19; C6-H14 1.09, 1.31, 3.73; C1-H14 3.03, 1.37, 1.08


CNN(CCl)[C@@H]1C=C[C@@H]1C → C/C=C\C=C\N(CCl)NC (ring opening)

Start (Å)
C 1.39 2.10 0.23
N 0.09 1.58 -0.18
N -0.48 0.74 0.81
C -1.80 1.07 1.11
Cl -3.08 0.49 -0.12
C -0.13 -0.66 0.84
C 1.31 -1.09 0.94
C 1.22 -1.99 -0.05
C -0.21 -1.65 -0.41
C -0.42 -1.11 -1.82
H 1.25 2.76 1.09
H 2.12 1.33 0.49
H 1.78 2.69 -0.60
H 0.16 1.08 -1.05
H -2.12 0.59 2.03
H -1.93 2.14 1.13
H -0.73 -1.08 1.65
H 2.09 -0.83 1.64
H 1.89 -2.74 -0.43
H -0.93 -2.45 -0.23
H -0.47 -1.95 -2.52
H -1.34 -0.54 -1.91
H 0.42 -0.49 -2.14

Saddle point (Å), 112 kJ/mol above the start
C 1.48 2.32 0.52
N 0.32 1.69 -0.12
N -0.36 0.84 0.78
C -1.66 1.27 1.09
Cl -2.89 0.97 -0.23
C -0.06 -0.52 0.80
C 1.25 -1.04 0.53
C 1.01 -2.24 -0.07
C -0.33 -2.18 -0.58
C -0.69 -1.40 -1.82
H 1.12 2.99 1.30
H 2.18 1.61 0.96
H 1.99 2.92 -0.24
H 0.62 1.13 -0.91
H -2.03 0.73 1.95
H -1.68 2.34 1.25
H -0.71 -1.07 1.46
H 2.19 -0.58 0.80
H 1.63 -3.13 -0.03
H -0.96 -3.07 -0.47
H -0.63 -2.04 -2.70
H -1.70 -1.00 -1.77
H -0.00 -0.56 -1.97

Product (Å), -64 kJ/mol from the start
C 2.01 2.14 1.08
N 0.86 2.14 0.19
N -0.18 1.35 0.71
C -1.45 1.97 0.60
Cl -2.11 1.99 -1.11
C -0.15 -0.03 0.46
C 0.86 -0.72 -0.08
C 0.82 -2.17 -0.30
C -0.21 -2.89 -0.76
C -1.55 -2.37 -1.19
H 1.76 2.69 1.99
H 2.35 1.14 1.36
H 2.82 2.66 0.58
H 1.10 1.79 -0.73
H -2.19 1.43 1.18
H -1.37 3.01 0.89
H -1.06 -0.53 0.79
H 1.78 -0.21 -0.34
H 1.75 -2.70 -0.10
H -0.06 -3.96 -0.85
H -1.89 -2.90 -2.08
H -2.30 -2.53 -0.41
H -1.52 -1.31 -1.40

Changing bonds at start, saddle and product (Å; atoms numbered as listed): C6-C9 1.59, 2.18, 3.11


CC1=C(C)C(Br)OC=C1 → Br.C=C1C=COC=C1C (loss of hydrogen bromide)

Start (Å)
C -0.87 -0.36 -1.92
C -0.61 -0.09 -0.48
C 0.61 0.11 0.07
C 1.94 0.07 -0.62
C 0.68 0.32 1.54
Br 1.10 -1.50 2.40
O -0.44 0.85 2.14
C -1.64 0.44 1.65
C -1.76 -0.04 0.40
H -1.55 0.39 -2.34
H 0.04 -0.36 -2.52
H -1.35 -1.33 -2.03
H 1.85 -0.21 -1.66
H 2.58 -0.66 -0.12
H 2.44 1.04 -0.56
H 1.53 0.90 1.87
H -2.44 0.60 2.34
H -2.74 -0.32 0.04

Saddle point (Å), 84 kJ/mol above the start
C -0.74 -0.87 -1.45
C -0.64 0.03 -0.35
C 0.63 0.48 0.12
C 1.89 0.14 -0.61
C 0.67 1.17 1.29
Br 0.43 -3.26 0.22
O -0.41 1.46 2.03
C -1.60 1.03 1.61
C -1.76 0.33 0.46
H -1.75 -1.03 -1.83
H -0.00 -0.74 -2.23
H -0.39 -1.88 -0.91
H 1.86 0.53 -1.63
H 1.99 -0.95 -0.65
H 2.76 0.55 -0.10
H 1.58 1.54 1.74
H -2.39 1.30 2.29
H -2.75 -0.00 0.19

Product (Å), +45 kJ/mol from the start
C -0.80 -0.62 -1.60
C -0.66 0.05 -0.43
C 0.63 0.51 0.08
C 1.88 0.25 -0.70
C 0.68 1.14 1.26
Br 0.36 -3.44 0.47
O -0.40 1.40 2.06
C -1.60 0.98 1.60
C -1.78 0.35 0.44
H -1.78 -0.94 -1.94
H 0.04 -0.83 -2.24
H -0.19 -2.34 -0.28
H 1.81 0.69 -1.69
H 2.05 -0.82 -0.82
H 2.74 0.68 -0.19
H 1.59 1.50 1.71
H -2.39 1.23 2.29
H -2.78 0.05 0.16

Changing bonds at start, saddle and product (Å; atoms numbered as listed): C1-H12 1.09, 1.20, 2.26; C5-Br6 2.05, 4.56, 4.65; Br6-H12 5.07, 1.96, 1.43